Loss of acetaldehyde, calculated barrier and reaction energy (gas phase, electronic energies; products apart; closed-shell steps only; machine-learned potential)

(barrier, reaction energy; kJ/mol)
CCOC(CC)(CC)N=N>>CC=O.CCC(CC)=NN  176 ± 3  5 ± 3
C[C@@H](O)CO[C@H](C)O>>CC(O)CO.CC=O  197 ± 1  61 ± 1
CCN=C=CSC(C)O>>CC=O.CC[NH+]=C=C[S-]  149 ± 3  138 ± 3
C#C[C@](C)(Cl)[C@@H](C)O>>C#CC(C)Cl.CC=O  389 ± 2  71 ± 2
C=CC(=C)[C@](C)(F)O[C@@H](C)O>>C=CC(=C)C(C)(O)F.CC=O  193 ± 3  42 ± 3
CCOC(=O)C[SiH](C)C>>CC=O.C[SiH](C)C[C]O  435 ± 3  345 ± 3